Computed reactions, easiest found (gas phase, electronic energies; ±1.1 kcal/mol)

Cc1ccc(C(N)C(=O)NCB(O)O)cc1

| product | barrier (kcal/mol) | reaction energy (kcal/mol) |
|---|---|---|
| Cc1ccc([C@H](N)[C@]2(O)NCB(O)O2)cc1 | 46.1 | 13.7 |